Calculated relative energies of isomers, kJ/mol (gas phase, electronic energies; best shapes found; from a machine-learned potential, ±1.9 kJ/mol)

C#CCPON=O  0
C#CCP[N+](=O)[O-]  35
C#CC/P=[N+](\[O-])O  64
C=C=CO[N+]([O-])=P  137

CPON=O  0
CP[N+](=O)[O-]  31
C/P=[N+](\[O-])O  60
CO[N+]([O-])=P  131